Calculated reactions (gas phase, no zero-point energy; reactants and products apart; closed-shell steps only; from a machine-learned potential)

reactant: C1SC1C[OH:1].O=[CH:2][OH:3]
product: O=[CH:2][O:1]CC1CS1.[OH2:3]
bonds: broken O1–H4, C2–O3; formed O1–C2, H4–O3
reaction energy: -1.6 ± 0.6 kcal/mol
barrier: 42.2 ± 0.6 kcal/mol

reactant: O[CH:3]=[O:2].c1cc([NH2:1])ccc1C1CS1
product: O[CH:3]([NH:1]c1ccc(C2CS2)cc1)[OH:2]
bonds: broken N1–H4; formed N1–C3, H4–O2
reaction energy: +0.5 ± 0.9 kcal/mol
barrier: 41.4 ± 0.9 kcal/mol

reactant: C(=[O:3])[OH:4].Nc1cc[c:1](C2CS2)[cH:2]c1
product: NC1=C[CH2:2][C@:1]([C@H]2CS2)([O:3]C=[O:4])C=C1
bonds: broken O4–H5; formed C1–O3, C2–H5
reaction energy: +21.0 ± 0.9 kcal/mol
barrier: 52.1 ± 0.9 kcal/mol

reactant: Nc1c[cH:1]c(C2CS2)c[cH:2]1.O=[CH:3]O
product: NC1=C[CH2:1]C([C@H]2CS2)=C[C@H:2]1[C:3](=O)O
bonds: broken C3–H4; formed C1–H4, C2–C3
reaction energy: +5.2 ± 0.9 kcal/mol
barrier: 59.5 ± 0.9 kcal/mol

reactant: [O-][N+]#[CH:2].c1ccc(C2C[S:1]2)cc1
product: [O-]/N=[CH:2]\[S+:1]1CC1c1ccccc1
bonds: formed S1–C2
reaction energy: +12.1 ± 0.9 kcal/mol
barrier: 20.8 ± 0.8 kcal/mol

reactant: [N+](#[CH:3])[O-:4].c1cc(C2CS2)[cH:1][cH:2]c1
product: C1=C[C@H:2]2[C@@H:1](C([C@H]3CS3)=C1)[CH:3]=N[O:4]2
bonds: formed C1–C3, C2–O4
reaction energy: -11.7 ± 0.9 kcal/mol
barrier: 22.5 ± 0.9 kcal/mol

reactant: [N+](#[CH:3])[O-:4].c1c[cH:2][cH:1]cc1C1CS1
product: C1=C[C@H:2]2[C@@H:1](C=C1[C@H]1CS1)[CH:3]=N[O:4]2
bonds: formed C1–C3, C2–O4
reaction energy: -11.1 ± 0.9 kcal/mol
barrier: 23.3 ± 0.9 kcal/mol

reactant: [N+](#[CH:4])[O-:5].c1cc[cH:3]c([CH:2]2C[S:1]2)c1
product: C1=C/C(=[CH:2]/C[SH:1])[CH:3]([O:5][N+]#[C-:4])C=C1
bonds: broken S1–C2, C4–H6; formed S1–H6, C3–O5
reaction energy: +27.9 ± 0.8 kcal/mol
barrier: 45.4 ± 0.8 kcal/mol

reactant: C#[N+:2][O-:3].FCC1C[S:1]1
product: C#[N:2].FCC1C[S:1]1=[O:3]
bonds: broken N2–O3; formed S1–O3
reaction energy: -32.5 ± 0.6 kcal/mol
barrier: 49.4 ± 0.6 kcal/mol

reactant: ClC1C[S:1]1.[O-][N+]#[CH:2]
product: [O-]/N=[CH:2]\[S+:1]1CC1Cl
bonds: formed S1–C2
reaction energy: +16.0 ± 0.5 kcal/mol
barrier: 22.3 ± 0.5 kcal/mol

reactant: [CH2:1]1[S:2][CH:3]1[Cl:4].[N+](#[CH:5])[O-:6]
product: N(=[CH:5]/[Cl:4])/[O:6][CH2:1][CH:3]=[S:2]
bonds: broken C1–S2, C3–Cl4; formed C1–O6, Cl4–C5
reaction energy: -22.8 ± 0.5 kcal/mol
barrier: 44.0 ± 0.5 kcal/mol

reactant: ClC1CS1.[N+](#[CH:1])[O-:2]
product: ClC1CS1.[N+](#[C-:1])[OH:2]
bonds: broken C1–H3; formed O2–H3
reaction energy: +14.7 ± 0.5 kcal/mol
barrier: 49.5 ± 0.5 kcal/mol

reactant: FC(F)C1C[S:1]1.[O-][N+]#[CH:2]
product: [O-]/N=[CH:2]\[S+:1]1CC1C(F)F
bonds: formed S1–C2
reaction energy: +15.9 ± 0.6 kcal/mol
barrier: 24.9 ± 0.6 kcal/mol

reactant: FC(F)C1[CH2:1][S:2]1.[O-][N+]#[CH:3]
product: O=[N+]=[CH:3][CH2:1]C(C(F)F)[S-:2]
bonds: broken C1–S2; formed C1–C3
reaction energy: +7.7 ± 2.1 kcal/mol
barrier: 26.9 ± 0.6 kcal/mol

reactant: FC(F)C1CS1.[N+](#[CH:1])[O-:2]
product: FC(F)C1CS1.[N+](#[C-:1])[OH:2]
bonds: broken C1–H3; formed O2–H3
reaction energy: +14.7 ± 0.6 kcal/mol
barrier: 44.5 ± 0.6 kcal/mol

reactant: F[c:2]1ccc(C2CS2)c[cH:1]1.[N+](#[CH:3])[O-:4]
product: F[C@@:2]12C=CC([C@@H]3CS3)=C[C@@H:1]1[O:4]N=[CH:3]2
bonds: formed C1–O4, C2–C3
reaction energy: -12.5 ± 1.0 kcal/mol
barrier: 26.2 ± 0.9 kcal/mol

reactant: Fc1ccc([CH:2]2C[S:1]2)cc1.[N+](#[CH:3])[O-:4]
product: Fc1ccc([CH:2]2C[S:1][CH:3]=N[O:4]2)cc1
bonds: broken S1–C2; formed S1–C3, C2–O4
reaction energy: -40.1 ± 0.9 kcal/mol
barrier: 55.0 ± 0.9 kcal/mol

reactant: C1CC([CH:3]2[CH2:1][S:2]2)C1.[N+](#[CH:4])[O-:5]
product: C1CC([CH:3]2[S+:2]([CH2-:1])[CH:4]=N[O:5]2)C1
bonds: broken C1–C3; formed S2–C4, C3–O5
reaction energy: +12.7 ± 0.7 kcal/mol
barrier: 88.3 ± 2.1 kcal/mol

reactant: C1SC1[CH:1]=[CH2:2].c1c[cH:4]o[cH:3]1
product: C1=C[C@@H:4]2O[C@H:3]1[C@H:1]([C@@H]1CS1)[CH2:2]2
bonds: formed C1–C3, C2–C4
reaction energy: -12.8 ± 0.7 kcal/mol
barrier: 23.1 ± 0.7 kcal/mol

reactant: C1SC1[CH:1]=[CH2:2].c1c[cH:4]o[cH:3]1
product: C1=C[C@H:4]2O[C@@H:3]1[C@@H:1]([C@@H]1CS1)[CH2:2]2
bonds: formed C1–C3, C2–C4
reaction energy: -12.1 ± 0.7 kcal/mol
barrier: 25.5 ± 0.7 kcal/mol

reactant: C([CH:1]1CS1)=[CH2:2].c1c[cH:3][cH:4]o1
product: C1=C[CH2:3][CH:4]([CH2:2]/C=[C:1]2\CS2)O1
bonds: broken C1–H5; formed C2–C4, H5–C3
reaction energy: -0.6 ± 0.7 kcal/mol
barrier: 44.3 ± 0.7 kcal/mol

reactant: C([CH:1]1CS1)=[CH2:2].c1c[cH:3][cH:4]o1
product: C1=C[CH2:3][CH:4]([CH2:2]/C=[C:1]2/CS2)O1
bonds: broken C1–H5; formed C2–C4, H5–C3
reaction energy: -1.7 ± 0.7 kcal/mol
barrier: 44.3 ± 0.7 kcal/mol

reactant: C(C1CS1)=[CH2:1].c1c[cH:3]o[cH:2]1
product: C1=C[CH2:3]O[C@H:2]1/[CH:1]=C\[C@H]1CS1
bonds: broken C1–H4; formed C1–C2, H4–C3
reaction energy: -3.0 ± 0.7 kcal/mol
barrier: 56.6 ± 0.7 kcal/mol

reactant: C=[CH:1]C1CS1.c1c[cH:3]o[cH:2]1
product: C=[C:1]([C@H]1CS1)[C@@H:2]1C=C[CH2:3]O1
bonds: broken C1–H4; formed C1–C2, H4–C3
reaction energy: -3.5 ± 0.7 kcal/mol
barrier: 56.7 ± 0.7 kcal/mol

reactant: c1c(C2CS2)s[cH:2][cH:1]1.c1c[cH:4]o[cH:3]1
product: C1=C[C@@H:4]2O[C@H:3]1[C@H:1]1C=C([C@H]3CS3)S[C@H:2]12
bonds: formed C1–C3, C2–C4
reaction energy: +5.1 ± 0.9 kcal/mol
barrier: 33.1 ± 0.9 kcal/mol

reactant: c1c[cH:2]c([CH:1]2CS2)s1.c1c[cH:3][cH:4]o1
product: C1=C[C@@H:3]([C@@H:2]2C=CS/C2=[C:1]2\CS2)[CH2:4]O1
bonds: broken C1–H5; formed C2–C3, H5–C4
reaction energy: +18.8 ± 0.9 kcal/mol
barrier: 54.7 ± 1.0 kcal/mol

reactant: c1c[cH:2]c([CH:1]2CS2)s1.c1c[cH:3][cH:4]o1
product: C1=C[CH2:3][C@@H:4]([C@@H:2]2C=CS/C2=[C:1]2\CS2)O1
bonds: broken C1–H5; formed C2–C4, H5–C3
reaction energy: +16.2 ± 0.9 kcal/mol
barrier: 56.4 ± 0.9 kcal/mol

reactant: c1c[cH:2][c:1](C2CS2)s1.c1o[cH:4]c[cH:3]1
product: C1=C[C@@H:2]([C@H:4]2C=[C:3]=CO2)[C@H:1]([C@H]2CS2)S1
bonds: broken C3–H5; formed C1–H5, C2–C4
reaction energy: +64.0 ± 0.9 kcal/mol
barrier: 95.1 ± 0.9 kcal/mol

reactant: C[C:1](C1CS1)=[O:2].c1c[cH:4]o[cH:3]1
product: C[C@@:1]1([C@@H]2CS2)[O:2][C@@H:3]2C=C[C@H:4]1O2
bonds: formed C1–C4, O2–C3
reaction energy: +6.0 ± 0.8 kcal/mol
barrier: 28.2 ± 0.8 kcal/mol

reactant: CC(=O)[CH:2]1C[S:1]1.c1c[cH:3][cH:4]o1
product: CC(=O)[C@@H:2]1C[S:1][C@H:4]2OC=C[C@@H:3]12
bonds: broken S1–C2; formed S1–C4, C2–C3
reaction energy: -24.7 ± 0.8 kcal/mol
barrier: 50.0 ± 2.1 kcal/mol

reactant: CC(=O)C1[CH2:1][S:2]1.c1co[cH:3]c1
product: CC(=O)C([CH2:1][c:3]1ccco1)[SH:2]
bonds: broken C1–S2, C3–H4; formed C1–C3, S2–H4
reaction energy: -25.6 ± 0.8 kcal/mol
barrier: 54.5 ± 0.8 kcal/mol

reactant: CC(=O)[CH:1]1CS1.c1c[cH:3]o[cH:2]1
product: CC(=O)[C@:1]1([C@@H:3]2C=C[CH2:2]O2)CS1
bonds: broken C1–H4; formed C1–C3, H4–C2
reaction energy: -5.3 ± 0.8 kcal/mol
barrier: 61.7 ± 0.8 kcal/mol

reactant: O=C(C1CS1)[CH3:1].c1c[cH:3]o[cH:2]1
product: O=C([C@@H]1CS1)[CH2:1][C@@H:3]1C=C[CH2:2]O1
bonds: broken C1–H4; formed C1–C3, H4–C2
reaction energy: -4.1 ± 0.8 kcal/mol
barrier: 62.3 ± 0.8 kcal/mol

reactant: C1SC1C[CH:1]=[CH2:2].c1c[cH:4]o[cH:3]1
product: C1=C[C@@H:4]2O[C@H:3]1[CH2:2][C@@H:1]2C[C@@H]1CS1
bonds: formed C1–C4, C2–C3
reaction energy: -12.8 ± 0.8 kcal/mol
barrier: 25.6 ± 0.8 kcal/mol

reactant: C([CH2:1]C1CS1)=[CH2:2].c1c[cH:3][cH:4]o1
product: C1=C[CH2:3][C@H:4]([CH2:2]/C=[CH:1]\[C@@H]2CS2)O1
bonds: broken C1–H5; formed C2–C4, H5–C3
reaction energy: -8.8 ± 0.8 kcal/mol
barrier: 41.0 ± 0.8 kcal/mol

reactant: C([CH2:1]C1CS1)=[CH2:2].c1c[cH:3][cH:4]o1
product: C1=C[C@H:3]([CH2:2]/C=[CH:1]\[C@@H]2CS2)[CH2:4]O1
bonds: broken C1–H5; formed C2–C3, H5–C4
reaction energy: -7.0 ± 0.8 kcal/mol
barrier: 44.1 ± 0.8 kcal/mol

reactant: C([CH2:1]C1CS1)=[CH2:2].c1c[cH:3][cH:4]o1
product: C1=C[C@@H:3]([CH2:2]/C=[CH:1]\[C@@H]2CS2)[CH2:4]O1
bonds: broken C1–H5; formed C2–C3, H5–C4
reaction energy: -6.1 ± 0.8 kcal/mol
barrier: 45.1 ± 0.8 kcal/mol

reactant: C([CH2:1]C1CS1)=[CH2:2].c1c[cH:3][cH:4]o1
product: C1=C[C@@H:3]([CH2:2]/C=[CH:1]/[C@@H]2CS2)[CH2:4]O1
bonds: broken C1–H5; formed C2–C3, H5–C4
reaction energy: -7.4 ± 0.8 kcal/mol
barrier: 46.3 ± 0.8 kcal/mol

reactant: C=CCC1[CH2:1][S:2]1.c1c[cH:4]o[cH:3]1
product: C=CC[C@@H]1[CH2:1][C@@H:3]2C=C[C@@H:4](O2)[S:2]1
bonds: broken C1–S2; formed C1–C3, S2–C4
reaction energy: -15.0 ± 0.8 kcal/mol
barrier: 53.5 ± 0.8 kcal/mol